Calculated barriers (gas phase, no zero-point energy; relative to separate molecules; closed-shell steps only; from a machine-learned potential)

CO[C@H]1C[C@H](S)CO1

| product | barrier (kcal/mol) | kind |
|---|---|---|
| COC(CC=S)OC | 76.0 ± 0.6 |  |
| COC(C)OCC=S | 81.2 ± 0.6 |  |

* * *

CSC(N)(/C=C/Br)CO

| product | barrier (kcal/mol) | kind |
|---|---|---|
| C=S.N/C(=C\CBr)CO | 37.7 ± 0.6 |  |
| CS.N=C(/C=C/Br)CO | 44.1 ± 0.6 | loss of methanethiol |
| C=O.CS/C(N)=C\CBr | 52.7 ± 0.6 | loss of formaldehyde |
| CS[C@]1(N)CO[C@@H]1CBr | 73.4 ± 0.6 |  |
| CS[C@]1(N)CO[C@@H](Br)C1 | 75.3 ± 0.6 |  |
| Br.C#CC(N)(CO)SC | 77.6 ± 0.6 | loss of hydrogen bromide |
| C=O.CSC(N)/C=C/Br | 91.6 ± 0.6 | loss of formaldehyde |

* * *

C[C@H]1C[C@H]1C(=O)C(F)(Cl)Cl

| product | barrier (kcal/mol) | kind |
|---|---|---|
| C=CC/C=C(\O)C(F)(Cl)Cl | 34.4 ± 0.7 |  |
| C/C=C\C=C(/O)C(F)(Cl)Cl | 69.1 ± 0.7 |  |

* * *

C=N/C(Cl)=C\F.CCC1=NC1C

| product | barrier (kcal/mol) | kind |
|---|---|---|
| CC[C@]12CN=C(Cl)[C@@H](F)N1[C@@H]2C | 18.6 ± 0.8 | [4+2] cycloaddition |
| CC[C@]12CN=C(Cl)[C@H](F)N1[C@H]2C | 21.3 ± 0.8 | [4+2] cycloaddition |

* * *

CO[C@H](C)[C@@]1(C)CNSC1=S

| product | barrier (kcal/mol) | kind |
|---|---|---|
| C=CC1(C)CNSC1=S.CO | 72.3 ± 0.8 | loss of methanol |
| COC(C)C1(C)CN=S2SC21 | 84.6 ± 2.1 |  |
| C=NSC(=S)[C@@H](C)[C@@H](C)OC | 105.3 ± 0.8 |  |

* * *

CC(O)C(=N)F.N=C=C1CN1

| product | barrier (kcal/mol) | kind |
|---|---|---|
| C[C@H](O)[C@](N)(F)[C@]1(C#N)CN1 | 10.9 ± 0.8 | addition |
| C[C@H](O)[C@@](N)(F)[C@]1(C#N)CN1 | 16.3 ± 0.8 | addition |
| C/C(O)=C(\F)NC1(C=N)CN1 | 44.9 ± 0.8 | addition |
| CC(O)C(=N)F.N=C1C2CN12 | 55.7 ± 0.8 |  |

* * *

CBC(C)CO.O=C(F)SSF

| product | barrier (kcal/mol) | kind |
|---|---|---|
| CB(O[C@H](F)SSF)[C@H](C)CO | 12.3 ± 0.8 | addition |
| CB[C@H](C)CO[C@@](O)(F)SSF | 37.4 ± 0.9 | addition |

* * *

N/N=C/[C@@]1(CO)[C@H]2S[C@H]21

| product | barrier (kcal/mol) | kind |
|---|---|---|
| N/N=C/C(=C/C=S)CO | 29.5 ± 0.6 |  |
| N=N/C=C(\CO)C1CS1 | 61.4 ± 0.8 |  |